Computed reactions and their energies (electronic energies, gas phase; relative to separate molecules; from a machine-learned potential, ±1.1 kcal/mol)

COC(=O)/C=C/Oc1c[cH:2]cc[cH:1]1.[CH2:3]=[PH:4]>>COC(=O)/C=C/OC1=C[C@H:2]2C=C[C@@H:1]1[CH2:3][PH:4]2
formed C1–C3, C2–P4
reaction energy -7.3 kcal/mol